Calculated reactions (gas phase, electronic energies; relative to the pair in contact; from a machine-learned potential)

# FCC1=CC1.[CH2-]C#N

| product | barrier (eV) |
|---|---|
| CC#N.F[CH-]C1=CC1 | 0.61 ± 0.02 |
| N#CCC/C=[C-]/CF | 1.12 ± 0.02 |
| C=C/[C-]=C\F.CC#N | 1.38 ± 0.03 |
| N#CCC/C=[C-]\CF | 1.40 ± 0.03 |
| CC#N.FCC1=C[CH-]1 | 1.43 ± 0.03 |

# C=C(C)C1=CC1.[Br-]

| product | barrier (eV) |
|---|---|
| C=C(C)/C([CH2-])=C\Br | 1.47 ± 0.02 |
| C=C(C)/[C-]=C/CBr | 1.59 ± 0.02 |
| [CH-]=C(CBr)C(=C)C | 1.78 ± 0.09 |

# CC(C)C1=CC1.O=N[O-]

| product | barrier (eV) |
|---|---|
| CC(C)C1(ON=O)[CH-]C1 | 1.14 ± 0.03 |
| CC(C)[C-]1CC1ON=O | 1.19 ± 0.03 |
| [CH-]=C(CON=O)C(C)C | 1.60 ± 0.03 |
| CC(C)/[C-]=C/CON=O | 1.70 ± 0.03 |
| C=CC(=O)C(C)C.[N-]=O | 2.31 ± 0.03 |

# CC(=O)CC1=CC1.[Cl-]

| product | barrier (eV) |
|---|---|
| [CH-]=C(CCl)CC(C)=O | 1.82 ± 0.02 |